O=C/C=C/c1cccs1 with 7 partners: lowest computed barriers found (gas phase, electronic energies; relative to separate molecules; ±0.03 eV)

barrier and reaction energy in eV
ozone → O=C[C@H]1OOO[C@@H]1c1cccs1   0.17   -2.01
hydroxyborane → OBO/C=C\Cc1cccs1   0.38   -2.10
nitrone → CN1C[C@H](C=O)[C@@H](c2cccs2)O1   0.46   -0.96
hydrogen bromide → OC(Br)/C=C/c1cccs1   0.70   -0.32
hydrogen sulfide → O/C=C\C(S)c1cccs1   0.95   -0.23
cyclopentadiene → C1=C[C@H]2[C@@H](C1)OC=C[C@H]2c1cccs1   1.10   -0.77
water → O=CCC(O)c1cccs1   2.36   -0.29